[R]C=O with cyclopentadiene (addition): computed barriers against R (gas phase, no zero-point energy; relative to separate molecules; lowest routes found; from a machine-learned potential, ±0.02 eV)

R = oxiranyl: C1=CCC=C1.O=CC1CO1 → O=C([C@@H]1C=CCC1)[C@H]1CO1

R,barrier relative to R = H / eV,reaction energy / eV
bromo,-0.13,-1.20
chloro,-0.10,-1.17
trifluoromethyl,-0.05,-1.16
difluoromethyl,-0.01,-1.15
H,0.00,-1.14
propargyl,0.14,-1.10
oxiranyl,0.22,-1.12
2-hydroxyethyl,0.22,-1.12
isopropyl,0.24,-1.08
hydroxy,0.27,-1.08
(R = H: 1.44 eV)